Computed reactions, easiest found (gas phase, electronic energies; products apart; machine-learned potential)

product, barrier, reaction energy (kcal/mol)

Reactions of CC(=O)C(=O)N=O
CC(=O)[N+]([O-])=C=O	29.5 ± 2.1	+5.3 ± 2.1  ([1,2] shift of a group)
CC(=O)N=O.[C-]#[O+]	56.3 ± 2.1	-3.8 ± 2.1  (loss of carbon monoxide)
C=C([O-])C(O)=[N+]=O	64.8 ± 2.1	+31.2 ± 2.1  ([1,4] hydrogen shift)
C=C(O)C(=O)N=O	71.3 ± 2.1	+2.2 ± 2.1  ([1,3] hydrogen shift)

Reactions of CC(N)(N)CN=N
C=NN.CC(=N)N	33.1 ± 0.5	+7.5 ± 0.5
C/C(N)=C/N=N.N	58.1 ± 0.5	+6.8 ± 0.5  (loss of ammonia)
CC(=N)CN=N.N	60.5 ± 0.5	+14.1 ± 0.5  (loss of ammonia)
CC(=N)N.CN=N	67.8 ± 0.5	+9.7 ± 0.5
C=C(N)CN=N.N	73.5 ± 0.5	+15.9 ± 0.5  (loss of ammonia)

Reactions of C=C(C)OC(C)(C)OC
C=C(C)OC.CC(C)=O	44.0 ± 0.4	+5.5 ± 0.4  (loss of acetone)
C=C(C)O.C=C(C)OC	55.5 ± 0.4	+16.5 ± 0.4
COC(C)(C)CC(C)=O	57.0 ± 0.4	-12.9 ± 0.4  ([1,3] shift of a group)
C=C(C)OC(=C)C.CO	68.0 ± 0.4	+23.0 ± 0.4  (loss of methanol)
C#CC.COC(C)(C)O	80.8 ± 0.4	+29.3 ± 0.4